Substituent effects on [R]CS(=O)(=O)Cl with phosphaethene (addition), calculated (gas phase, no zero-point energy; relative to separate molecules; lowest routes found)

R = mercapto: C=P.O=S(=O)(Cl)CS → CPOS(=O)(Cl)=CS

| R | barrier (kJ/mol) | reaction energy (kJ/mol) |
|---|---|---|
| carbamoyl | 154 ± 3 | 20 ± 3 |
| bromo | 144 ± 2 | 38 ± 2 |
| methoxycarbonyl | 134 ± 3 | -2 ± 3 |
| 4-pyridyl | 162 ± 4 | 25 ± 4 |
| silyl | 151 ± 2 | 14 ± 3 |
| 4-methoxyphenyl | 152 ± 4 | 34 ± 4 |
| 4-fluorophenyl | 149 ± 4 | 31 ± 4 |
| 2-furyl | 144 ± 4 | 28 ± 4 |
| ethyl | 157 ± 3 | 46 ± 3 |
| methylsulfinyl | 151 ± 3 | 22 ± 3 |
| H | 160 ± 2 | 43 ± 2 |
| mercapto | 147 ± 2 | 32 ± 2 |
| cyano | 130 ± 3 | 7 ± 3 |